Loss of bromide: 4 computed examples (electronic energies, gas phase; products in contact; closed-shell steps only)

(barrier, reaction energy; kcal/mol)
CC1=CN(Br)CSC1CN>>CC1=C(C[NH3+])SCN=C1.[Br-]  26.2 ± 2.1  -24.1 ± 0.7
C[C@@H](N)C[C@H](Cl)CBr>>C=C(Cl)CC(C)[NH3+].[Br-]  63.7 ± 0.6  4.1 ± 0.6
NC1=CC(=S)N2OCCC12Br>>[Br-].[NH2+]=C1C=C(S)N2OCC=C12  79.3 ± 0.8  20.6 ± 0.8
C=NN(C)C(Br)CC[SiH3]>>C=N[NH+](C)/C=C/C[SiH3].[Br-]  79.5 ± 0.6  29.6 ± 0.7